Easiest reactions found, calculated (gas phase, electronic energies; products apart; ±0.5 kcal/mol)

reaction, barrier, reaction energy (kcal/mol)
[BH3-][SH+]CS(C)(=O)=O >> BSCS(C)(=O)=O.[H][H]  22  -2
[BH3-][SH+]CS(C)(=O)=O >> [BH3-][SH+]C=S(C)(=O)O  60  37
[BH3-][SH+]CS(C)(=O)=O >> [BH3-][SH+]CS(=C)(=O)O  65  47